Lowest calculated barriers found (gas phase, electronic energies; reactants and products apart; from a machine-learned potential, ±4 kJ/mol)

From C=CC(=C)OC.CC1=CC(=O)NC1=O

| product | barrier (kJ/mol) | reaction energy (kJ/mol) |
|---|---|---|
| COC1=CC[C@@H]2C(=O)NC(=O)[C@]2(C)C1 | 67 | -182 |
| COC1=CCC2(C=C(C)C(=O)N2)OC1 | 167 | -48 |

From C=CN(C)C.O=C1C=CC(=O)N1

| product | barrier (kJ/mol) | reaction energy (kJ/mol) |
|---|---|---|
| C=CN(C)C.O=C1C=CC(O)=N1 | 60 | 82 |
| CC(N(C)C)N1C(=O)C=CC1=O | 70 | -88 |
| CN(C)CCOC1=NC(=O)C=C1 | 241 | 40 |
| CN(C)[C@@H]1COC2=C[C@H]1C(=O)N2 | 282 | 241 |

From C=CN(C)C.O=C1C=C(CO)C(=O)N1

| product | barrier (kJ/mol) | reaction energy (kJ/mol) |
|---|---|---|
| CC(N(C)C)N1C(=O)C=C(CO)C1=O | 77 | -89 |

From C=CN(C)C.N#CC1=CC(=O)NC1=O

| product | barrier (kJ/mol) | reaction energy (kJ/mol) |
|---|---|---|
| C[N+](C)=CCC1C(=O)NC([O-])=C1C#N | 30 | -33 |
| CN(C)[C@@H]1CN=C=C2C(=O)NC(=O)[C@H]21 | 175 | 58 |

From C=CN(C)C.O=C1C=C(C(=O)O)C(=O)N1

| product | barrier (kJ/mol) | reaction energy (kJ/mol) |
|---|---|---|
| C=CN(C)C.O=C1C=C(C(=O)O)C(O)=N1 | 66 | 90 |
| CC(N(C)C)N1C(=O)C=C(C(=O)O)C1=O | 72 | -76 |

From CC(=O)O.NC(=O)C1=CC(=O)NC1=O

| product | barrier (kJ/mol) | reaction energy (kJ/mol) |
|---|---|---|
| CC(=O)O[C@@H]1C(=O)NC(=O)[C@H]1C(N)=O | 153 | -55 |
| CC(O)(O)NC(=O)C1=CC(=O)NC1=O | 192 | 20 |
| N/C(O)=C1\C(=O)NC(=O)C1CC(=O)O | 217 | -77 |